Computed reactions, easiest found (electronic energies, gas phase; ±0.03 eV)

From CC/C=C\OC(F)C#N
→ CCC(C=O)N=C=CF: barrier 2.17 eV; ΔE = 0.96 eV